Substituent effects on [R]CC(O)(O)OC(F)(F)F (loss of water), calculated (electronic energies, gas phase; lowest routes found; ±0.8 kcal/mol)

R = allyl: C=CCCC(O)(O)OC(F)(F)F → C=CCCC(=O)OC(F)(F)F.O

barrier, kcal/mol
C=CCCC(O)(O)OC(F)(F)F → C=CCCC(=O)OC(F)(F)F.O: 43
CC(O)(O)OC(F)(F)F → CC(=O)OC(F)(F)F.O: 43
OC(O)(CC1CC1)OC(F)(F)F → O.O=C(CC1CC1)OC(F)(F)F: 43
CC(=O)OCC(O)(O)OC(F)(F)F → CC(=O)OCC(=O)OC(F)(F)F.O: 47
O=[N+]([O-])CC(O)(O)OC(F)(F)F → O.O=C(C[N+](=O)[O-])OC(F)(F)F: 48